Isomers, calculated energies in kcal/mol (gas phase, electronic energies; best shapes found; machine-learned potential)

| isomer | energy |
|---|---|
| O=C1[C@H]2CC[C@@H]1CC2 | 0.0 |
| O=CC1CC=CCC1 | 8.1 ± 0.3 |
| C1=C[C@@H]2C[C@H](C1)CO2 | 12.6 ± 0.3 |
| O[C@@H]1[C@@H]2C=C[C@H]1CC2 | 13.8 ± 0.3 |
| C1=C[C@@H]2CC[C@H]1CO2 | 15.8 ± 0.3 |
| O[C@@H]1[C@@H]2CC=C[C@H]1C2 | 22.1 ± 0.3 |

---

| isomer | energy |
|---|---|
| COCC(=C=S)OC(C)=S | 0.0 |
| COCSC#COC(C)=S | 20.5 ± 0.7 |
| C=C(S)OC#CSCOC | 33.0 ± 0.7 |
| C=C([S-])[O+]=C=CSCOC | 67.3 ± 2.1 |

---

| isomer | energy |
|---|---|
| C#C[C@@H]1C=CCC[C@H]1O | 0.0 |
| C=C1[C@H]2[C@H](O)CC=C[C@@H]12 | 3.2 ± 0.4 |
| C=C=C/C=C\CCC=O | 9.1 ± 0.4 |
| C#CC/C=C\CCC=O | 14.5 ± 0.4 |

---

| isomer | energy |
|---|---|
| CCC(CC)=[NH+][BH2-]F | 0.0 |
| BNC(F)(CC)CC | 11.2 ± 0.6 |
| CCC1(F)CC[BH2-][NH2+]1 | 22.7 ± 0.6 |